Loss of isocyanic acid: 12 computed examples (gas phase, no zero-point energy; products apart; closed-shell steps only; machine-learned potential, ±0.5 kcal/mol)

(barrier, reaction energy; kcal/mol)
C=C=C1[C@H](Cl)[C@H]1OC#N | C=C=C1C=C1Cl.N=C=O | 44.6 | +8.8
NC(=O)OC(=O)CF | N=C=O.O=C(O)CF | 45.7 | +10.2
O=C=NCS | C=S.N=C=O | 53.7 | +18.4
O=C=NCCC(=O)O | C=CC(=O)O.N=C=O | 71.1 | +17.7
CC(=O)CCN=C=O | C=CC(C)=O.N=C=O | 71.8 | +17.4
CC(C)CN=C=O | C=C(C)C.N=C=O | 72.9 | +15.8
CCCN=C=O | C=CC.N=C=O | 73.8 | +17.8
NCCN=C=O | C=CN.N=C=O | 74.6 | +13.7
C#CCCN=C=O | C#CC=C.N=C=O | 75.1 | +16.6
O=C=NCCCO | C=CCO.N=C=O | 76.4 | +18.2
O=C=NCCCl | C=CCl.N=C=O | 79.8 | +18.6
NC(=O)CN=C=O | C=NC=O.N=C=O | 87.4 | +36.4